Computed reactions and barriers (electronic energies, gas phase; relative to separate molecules; products apart, ions in contact; machine-learned potential)

reactant: C=C=C1C=CC[C:1]1([OH:2])[Cl:3]
product: C=C=C1C=CC[C:1]1=[O:2].[ClH:3]
bonds: broken C1-Cl3, O2-H4; formed Cl3-H4
barrier: 123 ± 3 kJ/mol
reaction energy: 21 ± 3 kJ/mol

reactant: Cl[C:3]1([OH:4])CC=C[C:2]1=C=[CH2:1]
product: Cl[C:3](C/C=C\[C:2]#C[CH3:1])=[O:4]
bonds: broken C2-C3, O4-H5; formed C1-H5
barrier: 152 ± 3 kJ/mol
reaction energy: -5 ± 3 kJ/mol

reactant: C=C=C1C=C[CH2:1][C:2]1(Cl)[OH:3]
product: C=C=C1C=C[CH:1]=[C:2]1Cl.[OH2:3]
bonds: broken C1-H4, C2-O3; formed O3-H4
barrier: 301 ± 3 kJ/mol
reaction energy: 50 ± 3 kJ/mol

reactant: C=[C:1]=C1C=C[CH2:2]C1(O)Cl
product: C=[CH:1]C1=CC=[CH:2]C1(O)Cl
bonds: broken C2-H3; formed C1-H3
barrier: 326 ± 3 kJ/mol
reaction energy: -44 ± 3 kJ/mol

reactant: C=C=C1C=C[CH2:1][C:2]1(Cl)[OH:3]
product: C=C=C(/C=C\[CH3:1])[C:2](Cl)=[O:3]
bonds: broken C1-C2, O3-H4; formed C1-H4
barrier: 359 ± 3 kJ/mol
reaction energy: 13 ± 3 kJ/mol


reactant: CO[C@@:2](Cl)(N=[CH2:1])[C@H:3](CO)[PH2:4]
product: CO/[C:2](Cl)=N/[CH3:1].OC[CH:3]=[PH:4]
bonds: broken C2-C3, P4-H5; formed C1-H5
barrier: 185 ± 3 kJ/mol
reaction energy: 65 ± 3 kJ/mol

reactant: CO[C@](Cl)([C@@H](P)[CH2:3][OH:4])[N:2]=[CH2:1]
product: CO[C@](Cl)([C@@H](P)[CH:3]=[O:4])[NH:2][CH3:1]
bonds: broken C3-H5, O4-H6; formed C1-H5, N2-H6
barrier: 198 ± 3 kJ/mol
reaction energy: -35 ± 3 kJ/mol

reactant: C=N[C@@:1](OC)([Cl:2])[C@@H:3](P)C[OH:4]
product: C=N/[C:1](OC)=[C:3](\P)C[OH:4].[ClH:2]
bonds: broken C1-Cl2, C3-H5, O4-H6; formed Cl2-H6, O4-H5
barrier: 208 ± 3 kJ/mol
reaction energy: 76 ± 3 kJ/mol

reactant: CO[C@](Cl)([C@@H](P)C[OH:3])[N:2]=[CH2:1]
product: CO[C@]1(Cl)[C@@H](P)C[O:3][CH2:1][NH:2]1
bonds: broken O3-H4; formed C1-O3, N2-H4
barrier: 214 ± 3 kJ/mol
reaction energy: -56 ± 3 kJ/mol

reactant: C=N[C@](Cl)(OC)[C@@H:1](P)[CH2:2][OH:3]
product: C=NC(Cl)(OC)[CH2:1]P.[CH2:2]=[O:3]
bonds: broken C1-C2, O3-H4; formed C1-H4
barrier: 376 ± 3 kJ/mol
reaction energy: 77 ± 3 kJ/mol


reactant: C=CCC(C)([SH:1])[N:2](C)C
product: C=CCC(C)([S-:1])[NH+:2](C)C
bonds: broken S1-H3; formed N2-H3
barrier: 118 ± 3 kJ/mol
reaction energy: 66 ± 3 kJ/mol

reactant: C=CC[C:1](N(C)C)([CH3:2])[SH:3]
product: C=CC[C:1](N(C)C)=[CH2:2].[SH2:3]
bonds: broken C1-S3, C2-H4; formed S3-H4
barrier: 140 ± 3 kJ/mol
reaction energy: 71 ± 3 kJ/mol

reactant: CN(C)[C:3](C)([CH2:2]C=[CH2:1])[SH:4]
product: C([CH3:1])=[CH2:2].CN(C)[C:3](C)=[S:4]
bonds: broken C2-C3, S4-H5; formed C1-H5
barrier: 168 ± 3 kJ/mol
reaction energy: 3 ± 3 kJ/mol

reactant: CN(C)C(C)(C[CH:2]=[CH2:1])[SH:3]
product: CN(C)C1(C)C[CH2:2][CH2:1][S:3]1
bonds: broken S3-H4; formed C1-S3, C2-H4
barrier: 262 ± 9 kJ/mol
reaction energy: -83 ± 3 kJ/mol


reactant: F[C:1]#C[CH:2](F)Cl.NC(=O)[C:4](O)=[CH2:3]
product: NC(=O)[C:4](O)([C:1](F)=C=[C:2](F)Cl)[CH3:3]
bonds: broken C2-H5; formed C1-C4, H5-C3
barrier: 154 ± 4 kJ/mol
reaction energy: -145 ± 4 kJ/mol

reactant: C=C(O)C([NH2:3])=[O:4].FC(Cl)[C:2]#[C:1]F
product: C=C(O)C(=[NH:3])[O:4]/[C:2](C(F)Cl)=[CH:1]/F
bonds: broken N3-H5; formed C1-H5, C2-O4
barrier: 171 ± 4 kJ/mol
reaction energy: -120 ± 4 kJ/mol


reactant: N=[N:1]C(CO)[SH:2]
product: N=[NH+:1]C(CO)[S-:2]
bonds: broken S2-H3; formed N1-H3
barrier: 128 ± 2 kJ/mol
reaction energy: 72 ± 2 kJ/mol

reactant: S[CH:2](N=[NH:1])[CH2:3][OH:4]
product: S/[CH:2]=N/[NH2:1].[CH2:3]=[O:4]
bonds: broken C2-C3, O4-H5; formed N1-H5
barrier: 144 ± 2 kJ/mol
reaction energy: 64 ± 2 kJ/mol

reactant: OC[CH:2](S)N=[NH:1]
product: OC/[C:2](S)=N\[NH2:1]
bonds: broken C2-H3; formed N1-H3
barrier: 269 ± 2 kJ/mol
reaction energy: -26 ± 2 kJ/mol


reactant: CC1=[CH:1]CCCO[CH:2]1[Cl:3]
product: CC1=[CH:2]OCCC[CH:1]1[Cl:3]
bonds: broken C2-Cl3; formed C1-Cl3
barrier: 148 ± 3 kJ/mol
reaction energy: 0 ± 3 kJ/mol

reactant: CC1=C[CH2:1]CCO[CH:2]1[Cl:3]
product: CC1=[CH:2]OCC[CH:1]=C1.[ClH:3]
bonds: broken C1-H4, C2-Cl3; formed Cl3-H4
barrier: 151 ± 3 kJ/mol
reaction energy: 55 ± 3 kJ/mol

reactant: CC1=[CH:1]CC[CH2:2][O:3][CH:4]1Cl
product: C/C([CH2:1]CC[CH:2]=[O:3])=[CH:4]\Cl
bonds: broken C2-H5, O3-C4; formed C1-H5
barrier: 244 ± 3 kJ/mol
reaction energy: 2 ± 3 kJ/mol

reactant: CC1=[CH:1]C[CH2:2][CH2:3]O[CH:4]1[Cl:5]
product: CC1=[CH:4]O[CH:3]=[CH:2]C[CH2:1]1.[ClH:5]
bonds: broken C2-H6, C3-H7, C4-Cl5; formed C1-H7, Cl5-H6
barrier: 256 ± 3 kJ/mol
reaction energy: 69 ± 3 kJ/mol

reactant: CC1=CC[CH2:1][CH2:2][O:3]C1Cl
product: C/C(=C/C[CH:1]=[CH2:2])C(Cl)[OH:3]
bonds: broken C1-H4, C2-O3; formed O3-H4
barrier: 308 ± 3 kJ/mol
reaction energy: 41 ± 3 kJ/mol


reactant: CC1=CC[C@@H](C)[C@@:1]1([CH3:2])[F:3]
product: CC1=CCC(C)[C:1]1=[CH2:2].[FH:3]
bonds: broken C1-F3, C2-H4; formed F3-H4
barrier: 215 ± 3 kJ/mol
reaction energy: 57 ± 3 kJ/mol

reactant: CC1=C[CH2:1][C@@H](C)[C@@:2]1(C)[F:3]
product: CC1=[C:2](C)C(C)[CH:1]=C1.[FH:3]
bonds: broken C1-H4, C2-F3; formed F3-H4
barrier: 221 ± 3 kJ/mol
reaction energy: 55 ± 3 kJ/mol

reactant: CC1=[CH:1]C[C@@H](C)[C@@:2]1(C)[F:3]
product: CC1=[C:2](C)[C@H](C)C[C@@H:1]1[F:3]
bonds: broken C2-F3; formed C1-F3
barrier: 236 ± 3 kJ/mol
reaction energy: 4 ± 3 kJ/mol

reactant: CC1=C[CH2:1][C@@H](C)[C@:2]1(F)[CH3:3]
product: CC1=[C:2](F)C(C)[CH:1]=C1.[CH4:3]
bonds: broken C1-H4, C2-C3; formed C3-H4
barrier: 346 ± 3 kJ/mol
reaction energy: 100 ± 3 kJ/mol


reactant: CC1=[C:1](Br)[CH2:2]C(F)=C1
product: CC1=CC(F)=[CH:2][CH:1]1Br
bonds: broken C2-H3; formed C1-H3
barrier: 156 ± 2 kJ/mol
reaction energy: -1 ± 2 kJ/mol

reactant: CC1=C(Br)[CH2:1][C:2](F)=C1
product: CC1=C[CH:2](F)[CH:1]=C1Br
bonds: broken C1-H3; formed C2-H3
barrier: 157 ± 2 kJ/mol
reaction energy: 16 ± 2 kJ/mol

reactant: CC1=C(Br)[CH2:1][C:2]([F:3])=C1
product: CC1=C(Br)[CH:1]=[C:2]=C1.[FH:3]
bonds: broken C1-H4, C2-F3; formed F3-H4
barrier: 388 ± 3 kJ/mol
reaction energy: 336 ± 9 kJ/mol


reactant: C[B:1](N)[SH:2].P1[C@H]2[C@@H]1[CH2:3][O:4]2
product: C[B:1](N)[O:4][C@H]1P[C@H]1[CH2:3][SH:2]
bonds: broken B1-S2, C3-O4; formed B1-O4, S2-C3
barrier: 188 ± 3 kJ/mol
reaction energy: -204 ± 3 kJ/mol


reactant: [CH2+][C@@H:3]1C[C@@H:2]1[CH2:1][CH2:4]O[CH3:5]
product: C=[CH:3]C[CH:2]([CH3:1])[CH2:4][O+]=[CH2:5]
bonds: broken C1-C4, C2-C3, C5-H6; formed C1-H6, C2-C4
barrier: 83 ± 1 kJ/mol
reaction energy: -56 ± 1 kJ/mol

reactant: [CH2+][C@@H:3]1C[C@@H:2]1[CH2:1]C[O:4]C
product: C=[CH:3]C/[CH:2]=[CH:1]/C[OH+:4]C
bonds: broken C1-H5, C2-C3; formed H5-O4
barrier: 92 ± 1 kJ/mol
reaction energy: -29 ± 1 kJ/mol

reactant: [CH2+][C@H]1C[C@H]1C[CH2:1][O:2][CH3:3]
product: [CH2+][C@H]1C[C@H]1C[CH:1]=[O:2].[CH4:3]
bonds: broken C1-H4, O2-C3; formed C3-H4
barrier: 402 ± 9 kJ/mol
reaction energy: 23 ± 1 kJ/mol


reactant: CC(C)C([C:3]([SiH3])(Cl)/[N:2]=[CH:1]/C)=[O:4]
product: CC(C)/C(=[C:3](/[SiH3])Cl)[OH:4].C[C:1]#[N:2]
bonds: broken C1-H5, N2-C3; formed O4-H5
barrier: 216 ± 3 kJ/mol
reaction energy: 33 ± 3 kJ/mol

reactant: C/[CH:1]=N/[C:2]([SiH3])(Cl)[C:3](=O)[CH:4](C)C
product: C[C:4](C)=[C:3]=O.C[CH2:1]/N=[C:2](/[SiH3])Cl
bonds: broken C2-C3, C4-H5; formed C1-H5
barrier: 272 ± 3 kJ/mol
reaction energy: 112 ± 3 kJ/mol

reactant: C/C=N/[C:1](Cl)([SiH3:2])[C:3](=O)C(C)C
product: C/C=N/[C:1](Cl)=[SiH2:2].CC(C)[CH:3]=O
bonds: broken C1-C3, Si2-H4; formed C3-H4
barrier: 274 ± 3 kJ/mol
reaction energy: 184 ± 3 kJ/mol

reactant: CC(C)C(=O)C([SiH3])(Cl)/[N:2]=C/[CH3:1]
product: CC(C)C(=O)C([SiH3])(Cl)[NH:2]C=[CH2:1]
bonds: broken C1-H3; formed N2-H3
barrier: 301 ± 3 kJ/mol
reaction energy: 32 ± 3 kJ/mol


reactant: B[N:1](C(C(C)C=C)=[C:3]=O)[OH:2]
product: B[N:1]=C(C(C)C=C)[C:3](=O)[OH:2]
bonds: broken N1-O2; formed O2-C3
barrier: 157 ± 3 kJ/mol
reaction energy: -255 ± 3 kJ/mol

reactant: BN(C(=C=O)C(C)[CH:2]=[CH2:3])[OH:1]
product: BN1C(=C=O)C(C)[CH2:2][CH2:3][O:1]1
bonds: broken O1-H4; formed O1-C3, C2-H4
barrier: 273 ± 3 kJ/mol
reaction energy: -60 ± 3 kJ/mol

reactant: BN(O)[C:1](=[C:2]=O)[CH:3](C)C=C
product: BN(O)/[CH:1]=[C:3](/C)C=C.[O+]#[C-:2]
bonds: broken C1-C2, C3-H4; formed C1-H4
barrier: 302 ± 3 kJ/mol
reaction energy: -36 ± 3 kJ/mol